Calculated reactions, lowest barriers found (gas phase, no zero-point energy; products apart, ions in contact; from a machine-learned potential)

product, barrier, reaction energy (kJ/mol)

**N=NC1CCC1=O**
N#N.OC1=CCC1	63 ± 2	-168 ± 2  (loss of nitrogen)
C=C.N=NC=C=O	207 ± 3	109 ± 2  (retro-[2+2] cycloaddition)
N=[NH+][CH-]CC=C=O	224 ± 2	77 ± 2
N/N=C\CC=C=O	312 ± 2	-13 ± 2


**C/C=C(F)/C=C(/C)N**
CC/C(F)=C\C(C)=N	125 ± 2	5 ± 2  ([1,5] hydrogen shift)
CC=C=CC(C)=N.F	161 ± 2	108 ± 2  (loss of hydrogen fluoride)
CC/C(F)=C/C(C)=N	256 ± 2	2 ± 2  ([1,5] hydrogen shift)
C=C(N)/C=C(/F)CC	292 ± 2	24 ± 2  ([1,5] hydrogen shift)
C=C(N)/C=C(\F)CC	344 ± 3	17 ± 2  ([1,5] hydrogen shift)


**N=C/C(Br)=N/C1CO1**
N=CC1(Br)N=CCO1	210 ± 2	-97 ± 2  ([1,3] shift of a group)
N=CC(Br)/N=C\C=O	215 ± 2	-40 ± 2
CC(=O)/N=C(\Br)C=N	257 ± 9	-138 ± 2
N=C=C(Br)NC1CO1	289 ± 2	81 ± 2  ([1,3] hydrogen shift)
N/C=C(Br)/N=C1\CO1	368 ± 2	10 ± 2  ([1,5] hydrogen shift)


**COC([O-])(OC)OC[N+](=O)[O-]**
COC1(OC)OCO1.O=N[O-]	144 ± 3	81 ± 3
COC(OC)(O[O-])OCN=O	337 ± 3	312 ± 3  ([1,5] shift of a group)